Isomers by computed energy, kcal/mol (gas phase, electronic energies; best shapes found; machine-learned potential)

| isomer | energy |
|---|---|
| CC(=O)B/C=C\CN=C=O | 0.0 |
| C=CC(OC#N)[BH-]1[O+]=C1C | 26.1 ± 0.7 |
| C=C/C(=[BH-]/C(C)=O)OC#[NH+] | 75.9 ± 2.1 |

---

| isomer | energy |
|---|---|
| Cc1sccc1CO | 0.0 |
| C#CC(CO)C(C)=S | 49.9 ± 0.6 |
| C#C[C@H]1CO[C@@]1(C)S | 58.9 ± 0.6 |
| CC1(CO)C=C=CS1 | 73.8 ± 2.1 |